Lowest calculated barriers found (gas phase, electronic energies; reactants and products apart; closed-shell steps only; machine-learned potential)

product, barrier, reaction energy (kcal/mol)

**C[C@]12CC[C@H](CS1)C2**
CC1=CC(CS)CC1	69.8 ± 2.1	13.8 ± 0.6
C[C@H]1CC[C@H](C=S)C1	72.5 ± 2.1	17.1 ± 0.6
C=C1CCC(CS)C1	72.9 ± 0.6	17.8 ± 0.6
CSC1(C)CC=CC1	80.9 ± 2.1	17.4 ± 0.6
C=C1CC(CC)CS1	108.9 ± 0.6	12.5 ± 0.6

---

**C=CO/C=N\C**
C=N[C@H]1O[C@H]1C	49.3 ± 0.4	6.7 ± 0.4

---

**C=CCCC(=O)C(S)C=C**
CC1CC=C(S)C(=O)CC1	45.0 ± 0.7	-24.2 ± 0.7
C[C@H]1CC=CCC(=O)[C@H]1S	49.5 ± 0.7	-20.1 ± 0.7
C=CC1SCCCCC1=O	57.4 ± 2.1	-17.9 ± 0.7
C=C[C@H](S)C1=CC[C@@H](C)O1	66.2 ± 0.7	-3.2 ± 0.7
C=CC(S)C1=CCCCO1	67.7 ± 0.7	-3.0 ± 0.7
C=CC=S.C=CCCC=O	74.0 ± 0.7	23.5 ± 0.7

---

**C=CC(C)(O)OC(=O)O**
C=CC(C)=O.O=C(O)O	16.8 ± 0.4	7.4 ± 0.4
C/C(O)=C\COC(=O)O	35.2 ± 0.4	3.3 ± 0.4  ([3,3] sigmatropic shift)
C=CC(=C)O.O=C(O)O	38.5 ± 0.4	17.2 ± 0.4
C=C=C(C)O.O=C(O)O	48.3 ± 0.4	33.0 ± 0.4

---

**SC1=CCN=CC1**
S=C1CC=NCC1	58.1 ± 0.5	-1.5 ± 0.5  ([1,3] hydrogen shift)
C/C=N\CC=C=S	81.8 ± 0.5	24.3 ± 0.5

---

**CC(Br)(CCS)OCC=S**
Br.C=C(CCS)OCC=S	33.5 ± 0.7	22.4 ± 0.7  (loss of hydrogen bromide)
SCC[C@]1(Br)C[C@@H](S)CO1	62.6 ± 0.7	-17.5 ± 0.7
CC(Br)(CCS)O/C=C/S	63.1 ± 0.7	-0.5 ± 0.7  ([1,3] hydrogen shift)
C/C(Br)=C\CS.OCC=S	75.9 ± 0.7	18.1 ± 0.7
C=CC(C)(Br)OCC=S.S	75.9 ± 0.7	23.2 ± 0.7  (loss of hydrogen sulfide)
C=C=S.CC(O)(Br)CCS	81.1 ± 0.7	12.8 ± 0.7

---

**C/C(F)=C(/O)P.C/C=C1/NO1**
CC=C=O.C[C@]1(F)N[C@]1(O)P	11.2 ± 0.8	-45.7 ± 0.8
C[C@H]([C@@H]1NO1)[C@](C)(F)C(=O)P	39.0 ± 0.8	-41.6 ± 0.8  (addition)

---

**C1=NC2CCNCN2C1**
C=CNCN1C=NCC1	56.8 ± 0.6	9.6 ± 0.6
C1=N/C/C=N/CNCC/1	59.4 ± 0.6	32.6 ± 0.6
C1=N\C/C=N/CNCC/1	63.1 ± 0.7	24.7 ± 0.6
C=NCCC1N=CCN1	64.0 ± 0.6	11.5 ± 0.6
C1=N\C2CN2CNCC/1	76.5 ± 2.1	32.5 ± 0.6  ([1,3] shift of a group)
C=CC1N=CCN1CN	81.4 ± 0.7	15.3 ± 0.6
C=NCN1CC=NC1C	111.3 ± 0.6	14.0 ± 0.6

---

**CC[C@]1(C)C[C@@H](O)CO[C@H]1O**
CC[C@@](C)(C=O)C[C@@H](O)CO	56.7 ± 0.5	6.8 ± 0.4
CC[C@]1(C)C=CCO[C@H]1O.O	77.0 ± 0.4	13.5 ± 0.4  (loss of water)
CC[C@]1(C)CC=CO[C@H]1O.O	79.2 ± 0.5	10.2 ± 0.4  (loss of water)
CC[C@H](C)C[C@@H](O)COC=O	88.4 ± 0.4	-0.3 ± 0.4
CCC(C)(C)C(O)OCC=O	92.8 ± 0.4	12.2 ± 0.4
CC[C@](C)(CC=O)[C@H](O)OC	96.1 ± 0.5	12.8 ± 0.4

---

**CO[C@](C)(ON)[C@H](C)Br**
Br.C=CC(C)(OC)ON	56.0 ± 0.6	22.0 ± 0.7  (loss of hydrogen bromide)
C=C(ON)C(C)Br.CO	64.3 ± 0.6	20.7 ± 0.6  (loss of methanol)
C/C(Br)=C(\C)ON.CO	66.1 ± 0.7	22.9 ± 0.6  (loss of methanol)

---

**C=CN(C#COC)C(=C)O**
C=C[N+]1=C(O)CC(OC)=[C-]1	29.6 ± 0.7	-2.9 ± 0.8  (ring closure (ring of 5))
C=C=O.C=CN=C=COC	32.1 ± 0.7	-0.2 ± 0.8  (loss of ketene)
C/C=N/C#COC.C=C=O	32.6 ± 0.7	9.0 ± 0.7  (loss of ketene)

---

**CC(F)OC1=COCC1=O**
CC(F)O/C(C=O)=C1/CO1	52.9 ± 0.7	36.6 ± 0.7  ([1,5] shift of a group)
C=COC1=COCC1=O.F	58.2 ± 0.7	23.3 ± 0.7  (loss of hydrogen fluoride)
C=CF.O=C1COCC1=O	63.3 ± 0.7	31.9 ± 0.7
C=CF.O=C1COC=C1O	69.5 ± 0.7	23.8 ± 0.7
CC(F)Oc1cocc1O	74.1 ± 0.7	6.1 ± 0.7  ([1,3] hydrogen shift)